Easiest reactions found, calculated (electronic energies, gas phase; products apart, ions in contact; closed-shell steps only)

**C=CN(N)COC**
  CO.[CH]N(N)C=C   reaction energy +51 ± 1 kcal/mol, barrier 62 ± 1 kcal/mol
  C=CN(C)N.C=O   reaction energy +13 ± 1 kcal/mol, barrier 70 ± 1 kcal/mol
  C=O.CC/C=N\N   reaction energy +1 ± 1 kcal/mol, barrier 83 ± 1 kcal/mol
  CC1COCN1N   reaction energy -15 ± 1 kcal/mol, barrier 86 ± 1 kcal/mol

**C=C(C)OC1(C)C=C1C(C)C**
  CC(=O)CC1C(C)=C1C(C)C   reaction energy -17 ± 1 kcal/mol, barrier 28 ± 1 kcal/mol
  CC(=O)CC1(C(C)C)C=C1C   reaction energy -14 ± 1 kcal/mol, barrier 30 ± 1 kcal/mol
  C=C1C=C1C(C)C.CC(C)=O   reaction energy +13 ± 1 kcal/mol, barrier 47 ± 1 kcal/mol

**C=C1OCC(=N)C(F)S1**
  F/C=C1/COC(=S)CN1   reaction energy -4 ± 1 kcal/mol, barrier 41 ± 1 kcal/mol
  C=C1NCC(=O)SC1F   reaction energy -16 ± 1 kcal/mol, barrier 41 ± 1 kcal/mol
  N=C1CO[C@@]2(CS2)[C@H]1F   reaction energy -2 ± 1 kcal/mol, barrier 74 ± 2 kcal/mol
  C=C(F)OCC(=N)C=S   reaction energy +9 ± 1 kcal/mol, barrier 76 ± 1 kcal/mol
  C#CSC(F)C(=N)CO   reaction energy +23 ± 1 kcal/mol, barrier 83 ± 1 kcal/mol
  C#COCC(=N)C(F)S   reaction energy +41 ± 1 kcal/mol, barrier 83 ± 1 kcal/mol
  C=C1OC=C(N)C(F)S1   reaction energy -1 ± 1 kcal/mol, barrier 87 ± 1 kcal/mol

**C1=NC=C2CCC=1O2**
  C#CCCC(=O)C#N   reaction energy -92 ± 1 kcal/mol, barrier 9 ± 1 kcal/mol
  C=C1C#[N+][CH-]C(=C)O1   reaction energy -39 ± 2 kcal/mol, barrier 17 ± 1 kcal/mol
  C1#[N+][CH-][C@@]23CC[C@@]12O3   reaction energy +3 ± 1 kcal/mol, barrier 24 ± 2 kcal/mol
  O=C1C=NC#CCC1   reaction energy -63 ± 1 kcal/mol, barrier 32 ± 2 kcal/mol
  C1#COC2(C=N1)CC2   reaction energy 0 ± 1 kcal/mol, barrier 43 ± 1 kcal/mol

**CC(N)([O-])C[N+](=O)[O-]**
  C=[N+]([O-])[O-].CC(N)=O   reaction energy -22 ± 1 kcal/mol, barrier 1 ± 1 kcal/mol
  CC1(N)CO1.O=N[O-]   reaction energy +8 ± 1 kcal/mol, barrier 21 ± 1 kcal/mol
  CC(N)(O)C=[N+]([O-])[O-]   reaction energy -12 ± 1 kcal/mol, barrier 30 ± 1 kcal/mol
  CCC(N)=O.O=N[O-]   reaction energy -45 ± 1 kcal/mol, barrier 37 ± 1 kcal/mol

**N/C(O)=C\CC(=O)[SiH3]**
  N=C(O)[C@@H]1C[C@@]1(O)[SiH3]   reaction energy +4 ± 1 kcal/mol, barrier 17 ± 1 kcal/mol
  N=C(O)/C=C\C(O)[SiH3]   reaction energy +2 ± 1 kcal/mol, barrier 36 ± 1 kcal/mol
  [NH3+]/C([O-])=C\CC(=O)[SiH3]   reaction energy +16 ± 1 kcal/mol, barrier 38 ± 1 kcal/mol
  OC1=CCC(O)([SiH3])N1   reaction energy -1 ± 1 kcal/mol, barrier 42 ± 1 kcal/mol
  NC(=O)[C@@H]1C[C@]1(O)[SiH3]   reaction energy -10 ± 1 kcal/mol, barrier 42 ± 1 kcal/mol
  NC(=O)CCC(=O)[SiH3]   reaction energy -23 ± 1 kcal/mol, barrier 46 ± 1 kcal/mol
  N=C=CCC(=O)[SiH3].O   reaction energy +26 ± 1 kcal/mol, barrier 65 ± 1 kcal/mol